[1,2] shift of a group, calculated (gas phase, electronic energies; closed-shell steps only)

barrier in kcal/mol
CC1[C]N=CC1 → CC1=CCC=N1: 18.6 ± 2.0
COP(C)C(=O)F → COP(C)(F)=C=O: 29.9 ± 0.5
OC1(SF)CCC1 → O[C-]1CCC[S+]1F: 52.2 ± 0.5
C[C@@H]1CNS[C@@](C)(Br)[C@@H]1F → CC1C[NH+]([S-])C(C)(Br)C1F: 59.6 ± 2.1
C=C(C)OC(C)(F)P(C)S → C=C(C)OP(C)(S)=C(C)F: 69.2 ± 0.7
C=C(F)[C@@H]1C[SiH2]P[C@@H]1O → C=C(F)C1C=[PH](O)[SiH2]C1: 68.3 ± 0.6
NOCCCCOCO → [O-][NH2+]CCCCOCO: 84.0 ± 0.6
CNC1=C(C)C(N)SC1 → CNC1=C(C)[S+]([CH-]N)C1: 97.9 ± 2.1
CO[C@@]1(C)C[SiH2][C@@H](N)O1 → COC1(C)C[SiH2][NH2+][CH-]O1: 81.0 ± 2.1
C=CC(N=C=O)[N+](=O)[O-] → C=CC(N=C=O)ON=O: 55.6 ± 0.7